Easiest reactions found, calculated (electronic energies, gas phase; reactants and products apart; closed-shell steps only)

Reactant: OC1=NS1
Product: O=C=NS
Reaction energy: -1.40 ± 0.01 eV
Barrier: 1.83 ± 0.01 eV

Reactant: OC1=NS1
Product: ON=C=S
Reaction energy: 0.35 ± 0.01 eV
Barrier: 1.89 ± 0.09 eV

Reactant: OC1=NS1
Product: O=C1NS1
Reaction energy: -0.55 ± 0.01 eV
Barrier: 2.56 ± 0.09 eV

Reactant: C[SiH2]/C=C/O
Product: C[SiH2]CC=O
Reaction energy: -0.31 ± 0.02 eV
Barrier: 2.60 ± 0.02 eV

Reactant: C[SiH2]/C=C/O
Product: C/[SiH]=C\C=O.[H][H]
Reaction energy: 1.87 ± 0.02 eV
Barrier: 3.23 ± 0.02 eV

Reactant: C[SiH2]/C=C/O
Product: C#C[SiH2]C.O
Reaction energy: 1.02 ± 0.02 eV
Barrier: 3.40 ± 0.02 eV

Reactant: C[SiH2]/C=C/O
Product: C.O=CC=[SiH2]
Reaction energy: 1.68 ± 0.02 eV
Barrier: 3.68 ± 0.02 eV

Reactant: C[SiH2]/C=C/O
Product: C[SiH2]C=C=O.[H][H]
Reaction energy: 0.87 ± 0.02 eV
Barrier: 3.83 ± 0.02 eV

Reactant: C[SiH2]/C=C/O
Product: C[SiH]1C=C1O.[H][H]
Reaction energy: 2.16 ± 0.02 eV
Barrier: 4.07 ± 0.02 eV

Reactant: CC(N)(N)OCN
Product: CC(=N)N.NCO
Reaction energy: 0.36 ± 0.02 eV
Barrier: 1.51 ± 0.02 eV

Reactant: CC(N)(N)OCN
Product: C=N.CC(N)(N)O
Reaction energy: 0.67 ± 0.02 eV
Barrier: 2.40 ± 0.02 eV

Reactant: CC(N)(N)OCN
Product: CC(=N)OCN.N
Reaction energy: 0.16 ± 0.02 eV
Barrier: 2.44 ± 0.02 eV

Reactant: CC(N)(N)OCN
Product: C=C(N)OCN.N
Reaction energy: 0.74 ± 0.02 eV
Barrier: 3.20 ± 0.02 eV

Reactant: O=C1OC(=S)S1.O=CC=C1CC1
Product: S=C1OC2(OC=CC3(CC3)O2)S1
Reaction energy: -0.52 ± 0.04 eV
Barrier: 1.18 ± 0.04 eV

Reactant: O=C1OC(=S)S1.O=CC=C1CC1
Product: O=C[C@H](C1=CC1)[C@@]1(S)OC(=O)S1
Reaction energy: 0.17 ± 0.04 eV
Barrier: 1.84 ± 0.04 eV

Reactant: CC1(C)[C@@H](C(=O)F)[C@H]1F
Product: C=C(C)C(F)/C=C(\O)F
Reaction energy: 0.51 ± 0.03 eV
Barrier: 1.68 ± 0.03 eV

Reactant: CC1(C)[C@@H](C(=O)F)[C@H]1F
Product: CC(C)/C(F)=C\C(=O)F
Reaction energy: -0.55 ± 0.03 eV
Barrier: 2.47 ± 0.03 eV

Reactant: CC1(C)[C@@H](C(=O)F)[C@H]1F
Product: CC(C)(C=C=O)C(F)F
Reaction energy: 0.04 ± 0.03 eV
Barrier: 2.55 ± 0.03 eV

Reactant: CC1(C)[C@@H](C(=O)F)[C@H]1F
Product: CC1(C)C(=C=O)C1F.F
Reaction energy: 1.61 ± 0.03 eV
Barrier: 2.60 ± 0.03 eV

Reactant: CC1(C)[C@@H](C(=O)F)[C@H]1F
Product: CC(C)=C(F)CC(=O)F
Reaction energy: -0.44 ± 0.03 eV
Barrier: 2.61 ± 0.03 eV

Reactant: CC1(C)[C@@H](C(=O)F)[C@H]1F
Product: C=C(C)C(F)CC(=O)F
Reaction energy: -0.40 ± 0.03 eV
Barrier: 2.78 ± 0.09 eV

Reactant: CC1(C)[C@@H](C(=O)F)[C@H]1F
Product: C=C(C)C(F)/C=C(/O)F
Reaction energy: 0.62 ± 0.03 eV
Barrier: 2.85 ± 0.03 eV

Reactant: CC1(C)[C@@H](C(=O)F)[C@H]1F
Product: CC1(C)/C(=C(\O)F)C1F
Reaction energy: 1.46 ± 0.03 eV
Barrier: 3.44 ± 0.03 eV

Reactant: CC1(C)[C@@H](C(=O)F)[C@H]1F
Product: CC1(C)[C@@H](F)[C@H]1F.[C-]#[O+]
Reaction energy: 1.08 ± 0.03 eV
Barrier: 4.40 ± 0.03 eV

Reactant: C=C(CCOCN)CSC
Product: C=C(C)CCOCN.C=S
Reaction energy: 1.17 ± 0.03 eV
Barrier: 1.91 ± 0.03 eV

Reactant: C=C(CCOCN)CSC
Product: C=C(CCO)CSC.C=N
Reaction energy: 0.84 ± 0.03 eV
Barrier: 2.76 ± 0.03 eV

Reactant: C=C(CCOCN)CSC
Product: C=CC(=C)CSC.NCO
Reaction energy: 0.59 ± 0.03 eV
Barrier: 3.13 ± 0.03 eV

Reactant: C=C(CCOCN)CSC
Product: CS[C@H]1C[C@H]1CCOCN
Reaction energy: 0.43 ± 0.03 eV
Barrier: 3.50 ± 0.09 eV

Reactant: C=C(CCOCN)CSC
Product: C=C(CC)CSC.NC=O
Reaction energy: -0.50 ± 0.03 eV
Barrier: 4.38 ± 0.04 eV

Reactant: N=C(N)C1=C(O)N1
Product: NC(N)=C1NC1=O
Reaction energy: -1.20 ± 0.02 eV
Barrier: 0.28 ± 0.02 eV

Reactant: CC(=O)C1(C)CCCC1
Product: C=C(O)C1(C)CCCC1
Reaction energy: 0.50 ± 0.02 eV
Barrier: 2.94 ± 0.02 eV

Reactant: CC(=O)C1(C)CCCC1
Product: C=C1CCCC1.CC=O
Reaction energy: 1.27 ± 0.02 eV
Barrier: 3.61 ± 0.02 eV

Reactant: N[C@H]1SCS[C@H]1F
Product: N=CC(F)SCS
Reaction energy: 0.78 ± 0.02 eV
Barrier: 2.22 ± 0.02 eV

Reactant: N[C@H]1SCS[C@H]1F
Product: NCC(F)SC=S
Reaction energy: 0.61 ± 0.02 eV
Barrier: 2.92 ± 0.02 eV

Reactant: N[C@H]1SCS[C@H]1F
Product: N/C(=C/F)SCS
Reaction energy: 0.92 ± 0.02 eV
Barrier: 3.40 ± 0.02 eV

Reactant: N[C@H]1SCS[C@H]1F
Product: N=CSCSCF
Reaction energy: 0.78 ± 0.02 eV
Barrier: 4.49 ± 0.02 eV

Reactant: CS[C@H](O)[C@@H](C)NCF
Product: C=N[C@H](C)[C@@H](O)SC.F
Reaction energy: 0.67 ± 0.03 eV
Barrier: 1.45 ± 0.03 eV

Reactant: CS[C@H](O)[C@@H](C)NCF
Product: CC(C=O)NCF.CS
Reaction energy: 0.68 ± 0.03 eV
Barrier: 2.13 ± 0.03 eV

Reactant: CS[C@H](O)[C@@H](C)NCF
Product: CS[C-](O)C(C)[NH2+]CF
Reaction energy: 3.20 ± 0.03 eV
Barrier: 3.24 ± 0.03 eV

Reactant: CS[C@H](O)[C@@H](C)NCF
Product: C=CC(O)SC.NCF
Reaction energy: 0.90 ± 0.03 eV
Barrier: 3.78 ± 0.03 eV

Reactant: [NH+]#C[C@H](c1nsc([O-])n1)[C@@H](N)S
Product: N#C[C@H](c1nc(=O)s[nH]1)[C@@H](N)S
Reaction energy: -1.99 ± 0.04 eV
Barrier: 0.54 ± 0.04 eV

Reactant: [NH+]#C[C@H](c1nsc([O-])n1)[C@@H](N)S
Product: N=C=Cc1nsc(=O)[nH]1.N=CS
Reaction energy: -0.67 ± 0.04 eV
Barrier: 0.69 ± 0.04 eV

Reactant: CCN(C)OCBr
Product: CCN(C)COBr
Reaction energy: 0.01 ± 0.02 eV
Barrier: 1.91 ± 0.03 eV

Reactant: CCN(C)OCBr
Product: C/C=N/C.OCBr
Reaction energy: -0.81 ± 0.02 eV
Barrier: 2.43 ± 0.02 eV

Reactant: CCN(C)OCBr
Product: C=NCC.OCBr
Reaction energy: -0.63 ± 0.02 eV
Barrier: 2.44 ± 0.02 eV

Reactant: CCN(C)OCBr
Product: Br.CN1CCCO1
Reaction energy: 0.28 ± 0.02 eV
Barrier: 2.73 ± 0.02 eV

Reactant: CCN(C)OCBr
Product: C=C.CNOCBr
Reaction energy: 1.09 ± 0.02 eV
Barrier: 3.56 ± 0.02 eV